Computed reactions, easiest found (gas phase, no zero-point energy; relative to separate molecules; products apart, ions in contact; closed-shell steps only; machine-learned potential)

Reactions of FB(F)F.S=C=NCC1CC1
→ F[B-](F)(F)/[N+](C=S)=C\C1CC1: Ea = 69.2 ± 0.8 kcal/mol, reaction energy -4.4 ± 0.8 kcal/mol  (addition)

Reactions of CC1(C)NCC(=O)N=C1[SiH3]
→ CC1(C)NCC(=O)NC1=[SiH2]: Ea = 51.6 ± 0.7 kcal/mol, reaction energy 7.6 ± 0.7 kcal/mol  ([1,3] hydrogen shift)
→ C[C@@]12C[C@]1([SiH3])N=C(O)CN2: Ea = 89.2 ± 2.1 kcal/mol, reaction energy 9.5 ± 0.7 kcal/mol

Reactions of OB(O)CN=C=S.c1ccoc1
→ OB(O)C/N=C1\S[C@@H]2C=C[C@H]1O2: Ea = 26.5 ± 0.8 kcal/mol, reaction energy 4.0 ± 0.8 kcal/mol  ([4+2] cycloaddition)
→ OB(O)/C=N\C(=S)C1CC=CO1: Ea = 49.8 ± 0.8 kcal/mol, reaction energy 11.6 ± 0.8 kcal/mol  (addition)
→ OB(CN=C=S)OC1C=COC1: Ea = 50.9 ± 0.8 kcal/mol, reaction energy 7.2 ± 0.8 kcal/mol  (addition)
→ OB(CN=C=S)OC1CC=CO1: Ea = 54.8 ± 0.8 kcal/mol, reaction energy -1.0 ± 0.8 kcal/mol  (addition)

Reactions of S=C=NCC1CC1.c1ccoc1
→ C1=C[C@H]2O[C@@H]1/C(=N\CC1CC1)S2: Ea = 32.2 ± 0.9 kcal/mol, reaction energy 9.6 ± 0.8 kcal/mol  ([4+2] cycloaddition)
→ S=C=NC[C@@H]1C[C@@H]2C=CO[C@@H]2C1: Ea = 69.7 ± 2.2 kcal/mol, reaction energy -32.1 ± 0.8 kcal/mol
→ S=C=NC[C@@H]1C[C@@H]1[C@@H]1C=CCO1: Ea = 69.8 ± 0.8 kcal/mol, reaction energy -5.0 ± 0.8 kcal/mol  (addition)
→ C1=CC=[O+]C=1.[S-]/C=N/CC1CC1: Ea = 98.2 ± 2.2 kcal/mol, reaction energy 95.0 ± 2.2 kcal/mol  (hydrogen transfer between molecules)

Reactions of F.S=C=NCCl
→ FC(=S)NCCl: Ea = 37.7 ± 0.4 kcal/mol, reaction energy -9.6 ± 0.4 kcal/mol  (addition)
→ F/C(S)=N\CCl: Ea = 40.8 ± 0.4 kcal/mol, reaction energy 3.3 ± 0.4 kcal/mol  (addition)

Reactions of C#CCN=C=S.Nc1ccccc1
→ NC1=C[C@@H]2C=C[C@H]1C=C2CN=C=S: Ea = 36.2 ± 0.9 kcal/mol, reaction energy -10.0 ± 0.9 kcal/mol  ([4+2] cycloaddition)
→ C#CC/N=C1/S[C@@H]2C=C[C@H]1C=C2N: Ea = 43.1 ± 0.9 kcal/mol, reaction energy 19.3 ± 0.9 kcal/mol  ([4+2] cycloaddition)
→ C#CCN1C(=S)[C@]2(N)C=C[C@H]1C=C2: Ea = 43.4 ± 0.9 kcal/mol, reaction energy 15.4 ± 0.9 kcal/mol  ([4+2] cycloaddition)
→ C#CCN1C(=S)[C@@H]2C=C[C@H]1C(N)=C2: Ea = 46.4 ± 0.9 kcal/mol, reaction energy 13.0 ± 0.9 kcal/mol  ([4+2] cycloaddition)
→ C#C/C=N\C(=S)C1(N)C=CC=CC1: Ea = 53.4 ± 0.9 kcal/mol, reaction energy 26.9 ± 0.9 kcal/mol  (addition)

Reactions of FB(F)F.S=C=NCC1CCC1
→ CC1(F)CCC1.N#CSB(F)F: Ea = 58.2 ± 0.9 kcal/mol, reaction energy 39.7 ± 0.8 kcal/mol
→ F[B-](F)(F)[NH+]1C(=S)C1C1CCC1: Ea = 70.8 ± 0.8 kcal/mol, reaction energy 18.7 ± 0.8 kcal/mol

Reactions of C=CC(=C)OC.FC(F)(F)OCN=C=S
→ COC1=CC/C(=N/COC(F)(F)F)SC1: Ea = 26.5 ± 1.1 kcal/mol, reaction energy -24.3 ± 1.1 kcal/mol  ([4+2] cycloaddition)
→ COC1=CCC(=S)N(COC(F)(F)F)C1: Ea = 31.8 ± 1.1 kcal/mol, reaction energy -30.9 ± 1.1 kcal/mol  ([4+2] cycloaddition)
→ C=C=C(CS/C=N\COC(F)(F)F)OC: Ea = 56.7 ± 1.1 kcal/mol, reaction energy 12.5 ± 1.1 kcal/mol  (addition)
→ C=C(CCC(N=C=S)OC(F)(F)F)OC: Ea = 84.0 ± 1.1 kcal/mol, reaction energy -27.1 ± 1.1 kcal/mol  (addition)